Easiest reactions found, calculated (electronic energies, gas phase; reactants and products apart; ±0.8 kcal/mol)

**N#CC(Br)Br.O=C1PCCS1**

| product | reaction energy (kcal/mol) | barrier (kcal/mol) |
|---|---|---|
| N=C(OC1=PCCS1)C(Br)Br | 1 | 29 |
| OC1(N=C=C(Br)Br)PCCS1 | 23 | 41 |
| BrC(Br)C1=NP2CCSC2O1 | -29 | 47 |
| N=C=C(Br)Br.O=C1PCCS1 | 24 | 57 |
| N=C(C(Br)Br)P1CCSC1=O | -19 | 71 |